Calculated start, saddle point and product (gas phase, electronic energies; from a machine-learned potential, ±2 kJ/mol)

CC1=NCC(C)S1 → C=C=NCC(C)S

16
reactant, positions in Å
C 0.422 2.241 -1.449
C 0.077 1.178 -0.462
N 0.766 0.918 0.573
C 0.124 -0.096 1.403
C -0.842 -0.940 0.559
C -0.167 -2.153 -0.062
S -1.401 0.225 -0.721
H 0.570 1.812 -2.438
H -0.394 2.962 -1.520
H 1.325 2.750 -1.129
H -0.409 0.426 2.201
H 0.883 -0.729 1.863
H -1.710 -1.238 1.145
H 0.698 -1.844 -0.647
H 0.171 -2.834 0.722
H -0.850 -2.691 -0.716

16
transition state, 295 kJ/mol above the reactant
C 0.797 1.763 -1.466
C 1.072 1.298 -0.176
N 0.956 0.769 0.852
C -0.010 -0.052 1.582
C -0.927 -0.752 0.572
C -0.152 -1.762 -0.266
S -1.840 0.475 -0.433
H 1.377 1.280 -2.244
H -0.363 1.261 -1.349
H 0.739 2.842 -1.549
H -0.572 0.638 2.207
H 0.554 -0.744 2.207
H -1.655 -1.305 1.174
H 0.584 -1.274 -0.905
H 0.367 -2.493 0.363
H -0.842 -2.291 -0.918

16
product, +158 kJ/mol relative to the reactant
C 1.448 1.684 -1.356
C 1.171 1.218 -0.156
N 1.020 0.841 0.989
C -0.041 0.010 1.536
C -0.983 -0.685 0.558
C -0.270 -1.628 -0.400
S -2.102 0.465 -0.302
H 2.080 1.118 -2.022
H -1.190 0.966 -1.142
H 1.057 2.640 -1.666
H -0.611 0.644 2.213
H 0.453 -0.751 2.145
H -1.672 -1.268 1.176
H 0.335 -1.077 -1.117
H 0.386 -2.304 0.152
H -0.994 -2.219 -0.956

Changing bonds at start, saddle and product (Å; atoms numbered as listed): C1–H9 1.09, 1.27, 2.74; C2–S7 1.78, 3.04, 3.36; S7–H9 3.02, 1.91, 1.34